[1,3] hydrogen shift, calculated reaction energy (electronic energies, gas phase; closed-shell steps only)

(reaction energy; kJ/mol)
C=C(CC[O-])C(C)(C)C | C=C([CH-]CO)C(C)(C)C | +14 ± 2
C=CCC([O-])CC(=O)O | C=C[CH-]C(O)CC(=O)O | +41 ± 2
CCC(Cl)NC(C)=O | C=C(O)NC(Cl)CC | +95 ± 2
O=CCCC(F)Cl | O/C=C/CC(F)Cl | +39 ± 2
CC(=O)C(Cl)CCCN | C=C(O)C(Cl)CCCN | +46 ± 3
CC(C)CCC(Cl)CC(=O)O | CC(C)CCC(Cl)C=C(O)O | +100 ± 3